Calculated reactions, lowest barriers found (electronic energies, gas phase; products apart; closed-shell steps only)

C=C[C@@H]1C[C@H](C(=N)N)O1
- C=CC=C.N=C(N)C=O: ΔE = 5 ± 1 kcal/mol, activation energy 56 ± 2 kcal/mol
- C=CC(=N)N.C=CC=O: ΔE = 6 ± 1 kcal/mol, activation energy 60 ± 1 kcal/mol
- N=C1NCC[C@@H]2C[C@H]1O2: ΔE = -9 ± 1 kcal/mol, activation energy 67 ± 1 kcal/mol

C#C/C(=C\C)C/C(C)=N/C
- C=C=C(C=C)C/C(C)=N/C: ΔE = 0 ± 1 kcal/mol, activation energy 50 ± 1 kcal/mol
- C[C@@H]1C2=C=C[C@@](C)(C2)N1C: ΔE = 52 ± 1 kcal/mol, activation energy 65 ± 1 kcal/mol